Computed barriers and reaction energies (gas phase, no zero-point energy; products apart; closed-shell steps only)

C[C:1](F)=C=[N:2][NH:3][CH2:4]N>>C[CH:1](F)C#[N:2].N[CH:4]=[NH:3]
broken N2-N3, C4-H5; formed C1-H5
activation energy 1.29 ± 0.03 eV, reaction energy -1.81 ± 0.02 eV

CC(F)=[C:1]=N[NH:2]CN>>C/C(F)=[CH:1]/N=[N:2]/CN
broken N2-H3; formed C1-H3
activation energy 2.02 ± 0.02 eV, reaction energy -0.75 ± 0.02 eV

C[C:1](=C=N[NH:3]CN)[F:2]>>C[C:1]#C/N=[N:3]/CN.[FH:2]
broken C1-F2, N3-H4; formed F2-H4
activation energy 2.07 ± 0.02 eV, reaction energy 0.71 ± 0.02 eV

CC(F)=C=N[NH:1][CH2:2][NH2:3]>>CC(F)=C=N[NH2:1].[CH2:2]=[NH:3]
broken N1-C2, N3-H4; formed N1-H4
activation energy 2.78 ± 0.02 eV, reaction energy 0.96 ± 0.02 eV

N#C[CH2:3][CH:1](/C=C/Oc1ccccc1)[OH:2]>>C(=C\[CH:1]=[O:2])/Oc1ccccc1.N#C[CH3:3]
broken C1-C3, O2-H4; formed C3-H4
activation energy 2.67 ± 0.04 eV, reaction energy 0.32 ± 0.04 eV

N#C[CH2:3][CH:2](O)/[CH:1]=C/Oc1ccccc1>>C(Oc1ccccc1)=[CH2:1].N#C/[CH:3]=[CH:2]\O
broken C1-C2, C3-H4; formed C1-H4
activation energy 3.08 ± 0.04 eV, reaction energy 0.80 ± 0.04 eV

N#CC[CH:2](/[CH:1]=C/Oc1ccccc1)[OH:3]>>C(Oc1ccccc1)=[CH2:1].N#CC[CH:2]=[O:3]
broken C1-C2, O3-H4; formed C1-H4
activation energy 3.13 ± 0.04 eV, reaction energy 0.78 ± 0.04 eV

O=N[C@H:1]1[C@H:2]2[S:3][N:4]12>>O=N/[CH:1]=[N:4]\[CH:2]=[S:3]
broken C1-C2, S3-N4
activation energy 1.00 ± 0.09 eV, reaction energy -1.44 ± 0.09 eV

O=N[C@H:1]1[C@H:2]2[S:3][N:4]12>>O=N/[CH:1]=[N:4]/[CH:2]=[S:3]
broken C1-C2, S3-N4
activation energy 1.54 ± 0.09 eV, reaction energy -1.50 ± 0.09 eV

O=N[C@@H]1N2[C@@H:1]1[S:2]2>>O=NC1[N+]([S-:2])=[CH:1]1
broken C1-S2
activation energy 1.73 ± 0.09 eV, reaction energy 0.41 ± 0.02 eV

CS/[CH:1]=[CH:2]/C(CO)[OH:3]>>CS[CH2:1][C@@H:2]1[C@@H](CO)[O:3]1
broken O3-H4; formed C1-H4, C2-O3
activation energy 3.15 ± 0.02 eV, reaction energy 0.58 ± 0.02 eV

CS/C=[CH:1]/[CH:2](CO)[OH:3]>>CSC=[CH2:1].OC[CH:2]=[O:3]
broken C1-C2, O3-H4; formed C1-H4
activation energy 3.19 ± 0.09 eV, reaction energy 0.70 ± 0.02 eV

CS/[CH:1]=[CH:2]/C(O)C[OH:3]>>CS[CH2:1][C@H:2]1[C@H](O)C[O:3]1
broken O3-H4; formed C1-H4, C2-O3
activation energy 3.25 ± 0.02 eV, reaction energy 0.48 ± 0.02 eV

CS/C=C/[CH:1](O)[CH2:2][OH:3]>>CS/C=C/[C:1](O)=[CH2:2].[OH2:3]
broken C1-H4, C2-O3; formed O3-H4
activation energy 3.38 ± 0.02 eV, reaction energy 0.28 ± 0.02 eV

CS/C=[CH:1]/[CH:2](CO)[OH:3]>>CSC=[C:1]=[CH:2]CO.[OH2:3]
broken C1-H4, C2-O3; formed O3-H4
activation energy 3.53 ± 0.02 eV, reaction energy 1.21 ± 0.02 eV

CS/C=C/[CH:1]([OH:2])[CH2:3]O>>CS/C=C/[CH:1]=[O:2].O[CH3:3]
broken C1-C3, O2-H4; formed C3-H4
activation energy 4.39 ± 0.02 eV, reaction energy 0.58 ± 0.02 eV